Calculated reactions, lowest barriers found (electronic energies, gas phase; reactants and products apart; closed-shell steps only)

Start: CC(C)(O)CF.O=c1[nH]c(F)co1
- CC(C)(CF)OC1(O)NC(F)=CO1: barrier 43.5 ± 0.9 kcal/mol, reaction energy 9.8 ± 0.9 kcal/mol
- CC(C)(CF)OC(=O)N/C(F)=C\O: barrier 45.1 ± 0.9 kcal/mol, reaction energy -9.2 ± 0.9 kcal/mol
- CC(C)(O)CC1OC(=O)NC1(F)F: barrier 74.7 ± 0.9 kcal/mol, reaction energy -42.1 ± 0.9 kcal/mol
- CC(C)(O)C[C@]1(F)NC(=O)O[C@@H]1F: barrier 78.1 ± 0.9 kcal/mol, reaction energy -39.1 ± 0.9 kcal/mol


Start: FC1CC=C=CC1
- C#CC=C.C=CF: barrier 50.5 ± 0.5 kcal/mol, reaction energy 19.6 ± 0.5 kcal/mol
- C1=CC=CCC=1.F: barrier 58.3 ± 0.5 kcal/mol, reaction energy 14.6 ± 0.5 kcal/mol


Start: CC(=O)CO.COC(C)N=S
- COC(C)NSO/C(C)=C/O: barrier 23.2 ± 2.2 kcal/mol, reaction energy -15.4 ± 2.1 kcal/mol
- C=C(CO)OSNC(C)OC: barrier 23.6 ± 2.1 kcal/mol, reaction energy -12.6 ± 2.1 kcal/mol
- COC(C)[N+]([S-])(CO)C(C)=O: barrier 72.2 ± 2.2 kcal/mol, reaction energy -19.9 ± 2.1 kcal/mol


Start: O=CO.OCC1C=CCC1
- O=CO[C@H]1CC[C@H](CO)C1: barrier 32.3 ± 0.4 kcal/mol, reaction energy -14.7 ± 0.4 kcal/mol
- O=CO[C@H]1CCC[C@H]1CO: barrier 35.6 ± 0.4 kcal/mol, reaction energy -14.0 ± 0.4 kcal/mol
- OC(O)OCC1C=CCC1: barrier 37.8 ± 0.4 kcal/mol, reaction energy -1.4 ± 0.4 kcal/mol
- O.O=COCC1C=CCC1: barrier 41.3 ± 0.4 kcal/mol, reaction energy -2.9 ± 0.4 kcal/mol
- O=CO.OCC1CC=CC1: barrier 42.0 ± 0.4 kcal/mol, reaction energy 1.0 ± 0.4 kcal/mol
- OC[C@H]1CC=C[C@@H]1C(O)O: barrier 45.5 ± 0.4 kcal/mol, reaction energy -1.6 ± 0.4 kcal/mol
- OC[C@H]1C=CC[C@@H]1C(O)O: barrier 80.4 ± 0.4 kcal/mol, reaction energy -1.8 ± 0.4 kcal/mol


Start: C=C([SiH3])C=N.CC(P)=C=O
- CC(=P)C(=O)CC([SiH3])C=N: barrier 31.1 ± 0.7 kcal/mol, reaction energy -24.3 ± 0.7 kcal/mol
- C=C(P)C(=O)C(N)C(=C)[SiH3]: barrier 37.4 ± 0.7 kcal/mol, reaction energy -13.6 ± 0.7 kcal/mol


Start: C=CC(=O)C(=S)N=O
- O=NC1=[S+]CC=C1[O-]: barrier 27.0 ± 2.1 kcal/mol, reaction energy 6.1 ± 2.1 kcal/mol
- O=C=CCON=C=S: barrier 29.3 ± 2.1 kcal/mol, reaction energy -11.4 ± 2.1 kcal/mol
- O=C1C=C[NH+]([O-])C1=S: barrier 50.0 ± 2.1 kcal/mol, reaction energy 1.8 ± 2.1 kcal/mol
- C=C=C(O)C(=S)N=O: barrier 72.6 ± 2.1 kcal/mol, reaction energy 15.1 ± 2.1 kcal/mol


Start: C1=CC(Oc2ccccc2)CC1.NO
- NO[C@H]1CC[C@H](Oc2ccccc2)C1: barrier 46.2 ± 1.0 kcal/mol, reaction energy -17.8 ± 1.0 kcal/mol


Start: C#CC(C)(NC)C(=S)NC
- C=C=C(C)NC.CN=C=S: barrier 56.3 ± 0.7 kcal/mol, reaction energy 14.4 ± 0.7 kcal/mol
- C=C1N(C)C1(C)C(=S)NC: barrier 84.7 ± 0.7 kcal/mol, reaction energy 0.3 ± 0.7 kcal/mol
- C/N=C1\SC=CC1(C)NC: barrier 86.2 ± 0.9 kcal/mol, reaction energy -21.5 ± 0.7 kcal/mol